Loss of hydrogen chloride, calculated (electronic energies, gas phase; products apart, ions in contact; closed-shell steps only; from a machine-learned potential)

(reaction energy, barrier; kcal/mol)
C=C=C(CN)C(=C)Cl | C#CC(=C=C)CN.Cl | +30.4 ± 0.6 | 63.1 ± 0.6
CNCOC[C@H](Cl)[C@H](C)O | CNCO/C=C\C(C)O.Cl | +18.4 ± 0.7 | 51.8 ± 0.7
C[C@H]1CCC[C@](C)(Cl)C1=O | C=C1CCCC(C)C1=O.Cl | +21.2 ± 0.7 | 59.1 ± 0.7
O=C(Cl)C1=C(Br)N1 | Cl.O=C=C1N=C1Br | +12.6 ± 0.5 | 25.9 ± 0.5
C/C(P)=C/C(C)(Cl)CCl | CC(=P)/C=C(\C)CCl.Cl | +13.2 ± 0.6 | 42.8 ± 0.6
C=C=C=C(Cl)C=C | C=C=C=C=C=C.Cl | +34.2 ± 0.5 | 71.4 ± 2.1
CP(O)CC(C)(F)Cl | C=C(F)CP(C)O.Cl | +21.4 ± 0.6 | 54.3 ± 0.6
CC(N)([SiH3])Cl | CC(N)=[SiH2].Cl | +37.0 ± 0.4 | 37.8 ± 0.4
C=C=C([C@H](S)Cl)[C@]1(Cl)CO1 | C#C/C(=C\S)C1(Cl)CO1.Cl | +11.0 ± 0.7 | 45.0 ± 0.8
CN1C(=C=N)SCCC1Cl | CN1C=CCSC1=C=N.Cl | +21.4 ± 0.7 | 25.3 ± 0.7
C[C@H]1CCC[C@](C)(Cl)C1=O | CC1=CCCC(C)C1=O.Cl | +14.4 ± 0.7 | 54.3 ± 0.7
N#CC[C@H](N)[C@@H]1C(=O)[C@@H]1Cl | Cl.N#CCC1C=CC(=O)N1 | -41.5 ± 0.7 | 20.2 ± 0.7
CC(=O)[O+](C)CCCl | C=C[O+](C)C(C)=O.Cl | +17.1 ± 0.6 | 71.9 ± 0.6
C=C(CC)C(Cl)C(C)C | C=C(C=C(C)C)CC.Cl | +17.5 ± 0.6 | 56.2 ± 0.6